Calculated reactions, lowest barriers found (gas phase, no zero-point energy)

{
 "reactant": "C/C(C=S)=C/N1CC1",
 "reactions_kj_mol": [
  {
   "product": "CC1=CSCCN=C1",
   "barrier": 163,
   "reaction_energy": -122,
   "error": 2,
   "type": "[1,5] shift of a group"
  },
  {
   "product": "CC1=CSC1N1CC1",
   "barrier": 170,
   "reaction_energy": 28,
   "error": 3,
   "type": "ring closure (ring of 4)"
  }
 ]
}

{
 "reactant": "C=C1CC(=S)C/C1=C(\\C)CC",
 "reactions_kj_mol": [
  {
   "product": "CCC1(C)CC2=C1CC(=S)C2",
   "barrier": 219,
   "reaction_energy": 73,
   "error": 3,
   "type": "ring closure (ring of 4)"
  },
  {
   "product": "CC1=C(C2(C)CC2)CC(=S)C1",
   "barrier": 245,
   "reaction_energy": 16,
   "error": 9
  },
  {
   "product": "C=C(C)C1=C(CC)CC(=S)C1",
   "barrier": 292,
   "reaction_energy": -12,
   "error": 3,
   "type": "[1,5] shift of a group"
  },
  {
   "product": "CC1=C2CC(=S)CC2CCC1",
   "barrier": 414,
   "reaction_energy": -87,
   "error": 4
  }
 ]
}